Loss of methane, calculated barrier and reaction energy (gas phase, no zero-point energy; products apart, ions in contact; closed-shell steps only; machine-learned potential)

(barrier, reaction energy; kcal/mol)
CC(F)C(N)=C(O)O>>C.N/C(=C\F)C(=O)O  65.0 ± 0.6  -1.4 ± 0.6
C/[O+]=C/C(=O)O>>C.O=C(O)C#[O+]  67.6 ± 0.3  +13.5 ± 0.2
CC(F)C(N)=C(O)O>>C.N/C(=C/F)C(=O)O  69.0 ± 0.6  +5.3 ± 0.6
CC(C)(C)C(C)(C)CPS>>C.CC(C)(C)C1(C)CP1S  85.5 ± 0.8  +12.9 ± 0.7
CC[C@](C)(F)CO[C@H](C)O>>C.CCC(C)(F)COC=O  89.3 ± 0.7  -0.1 ± 0.7
CC(N)NN(C)C>>C.CN(C)NC=N  90.7 ± 2.1  +10.1 ± 0.5